[1,5] hydrogen shift, calculated (gas phase, electronic energies; closed-shell steps only; ±0.6 kcal/mol)

reaction energy, barrier in kcal/mol
C[N+](=O)/C=C(\N)[O-] | C/[N+](O)=C/C(=N)[O-] | 43 | 44
C/C=C/C(=C\O)C(C)C | CC/C=C(\C=O)C(C)C | -7 | 28
C/N=C1\C(F)=CC=NC1N | C=NC1=C(F)CC=NC1N | 1 | 70
FC#CB1CCCO1 | FC=C=[B-]1CCC=[O+]1 | 33 | 75
NCC/C(O)=N/C(=O)Cl | NCCC(=O)/N=C(\O)Cl | 5 | 7
CCNC1=CC(OC)=C(C)C1 | CCNC1C=C(C)C(OC)=C1 | 4 | 37
C=CC(C=O)=C(C)C | C=C(C)/C(C=O)=C\C | -3 | 38
C=C(O)N(C)/C=C/C | C=C([O-])/[N+](C)=C\CC | 15 | 31